[1,2] shift of a group: 12 computed examples (gas phase, electronic energies; closed-shell steps only)

barrier, reaction energy in kcal/mol
- C/C(N)=C(/C#N)CF → [C-]#[N+]/C(CF)=C(/C)N: 58.8 ± 0.6, 24.1 ± 0.6
- C=C=C=C(C)C#N → [C-]#[N+]C(C)=C=C=C: 57.2 ± 0.5, 22.5 ± 0.5
- NC#CN(O)CF → N[C]/C(O)=N/CF: 45.2 ± 2.2, -43.0 ± 0.5
- C=C(C(C)N)N(CC)OC → C=C(C(C)N)[N+](C)([O-])CC: 70.6 ± 0.7, 13.5 ± 0.7
- CC/N=C(/OC)PCS → C=[PH](S)/C(=N\CC)OC: 65.1 ± 2.1, 24.6 ± 0.6
- O=C1CC2SN12 → [O-]C1=S2#[N+]C2C1: 32.1 ± 0.4, 25.1 ± 0.4
- C[C@@]12BO[C@@H]1CO2 → CC1=[O+]CC2O[BH-]12: 18.0 ± 0.5, 7.5 ± 0.5
- [NH+]#CN(C[N+](=O)[O-])[B-](F)(F)F → [NH+]#CN(CON=O)[B-](F)(F)F: 63.7 ± 0.8, -1.7 ± 0.8
- CC(P)(Cl)ON → CC(P)(Cl)[NH2+][O-]: 56.4 ± 2.0, 16.4 ± 0.4
- S[C@@H]1C[C@H](Cl)[C@H]1Cl → ClC1C[CH-][SH+]C1Cl: 59.8 ± 2.1, 43.4 ± 0.5
- C[Si@@]1(Cl)C[C@H]1SS → C[Si]1(Cl)C[CH-][S+]1S: 20.0 ± 0.5, 11.8 ± 0.5
- CN[C@@H]1CO[C@H]1N=O → CNC1COC=[N+]1[O-]: 31.3 ± 0.6, -22.9 ± 0.6